Calculated reactions (electronic energies, gas phase; relative to separate molecules; closed-shell steps only)

**C#CC1NN1.NC(O)C1=NC1**
* NC(O)C1=CN1/C=C/C1NN1, barrier 41.1 ± 0.8 kcal/mol

---

**CCSSN(C)C(F)=C(O)O**
* C/N=C(\F)C(=O)O.CCSS, barrier 23.2 ± 2.1 kcal/mol
* CCSSN(C)C(F)=C=O.O, barrier 52.3 ± 0.8 kcal/mol

---

**CCC(=O)C(=O)C(O)O**
* CCC(=O)C(=O)C=O.O, barrier 46.7 ± 0.4 kcal/mol
* CCC(O)=C=O.O=CO, barrier 47.0 ± 0.5 kcal/mol
* CC[C@@]1(O)O[C@@H](O)C1=O, barrier 49.1 ± 0.4 kcal/mol
* CCC(=O)[C@@]1(O)O[C@@H]1O, barrier 52.9 ± 0.4 kcal/mol
* C/C=C(\O)C(=O)C(O)O, barrier 74.8 ± 0.4 kcal/mol

---

**N/C=C1/CCS1**
* [NH2+]=CC1([S-])CC1, barrier 42.5 ± 2.1 kcal/mol
* N=C[C-]1CC[SH+]1, barrier 55.9 ± 0.5 kcal/mol
* N[C]C1CCS1, barrier 58.1 ± 0.4 kcal/mol

---

**C#COC1C[BH-]1/[O+]=C(\CF)OC**
* C=[C-]/[O+]=C\CBO/C(=C\F)OC, barrier 34.1 ± 0.8 kcal/mol

---

**CB(C)CC1(P)CO1**
* C=C(P)COB(C)C, barrier 5.6 ± 0.6 kcal/mol
* C[B-]1(C)CC(=P)C[OH+]1, barrier 45.1 ± 0.6 kcal/mol
* CB(C)CC(P)C=O, barrier 55.2 ± 2.1 kcal/mol
* CB(C)CC(=O)CP, barrier 63.6 ± 0.6 kcal/mol

---

**CCC(=O)C(CO)CF**
* C=O.CC/C(O)=C\CF, barrier 41.9 ± 0.6 kcal/mol
* C=C.O=CC(CO)CF, barrier 86.5 ± 0.6 kcal/mol
* CCC(=O)C(C)(F)CO, barrier 87.6 ± 0.6 kcal/mol
* C=O.CCC(=O)CCF, barrier 96.3 ± 0.7 kcal/mol

---

**COC(=S)C(C)C(=O)[SiH3]**
* CSC(=O)C(C)C(=O)[SiH3], barrier 50.4 ± 0.6 kcal/mol
* COC(=S)/C(C)=C(\O)[SiH3], barrier 57.3 ± 0.6 kcal/mol
* COC(=S)C(C)C(O)=[SiH2], barrier 60.1 ± 0.7 kcal/mol
* CC(=C=S)C(=O)[SiH3].CO, barrier 73.4 ± 0.6 kcal/mol
* C.CC1C(=O)[SiH2]OC1=S, barrier 74.7 ± 0.7 kcal/mol